Lowest calculated barriers found (electronic energies, gas phase; reactants and products apart; closed-shell steps only)

O=CS[C@@H]1S[C@H]1S
* S=COC(S)C=S, barrier 37.0 ± 0.5 kcal/mol   energy change 13.0 ± 0.5 kcal/mol
* O=CSC(S)C=S, barrier 37.1 ± 0.5 kcal/mol   energy change 2.1 ± 0.5 kcal/mol
* OC=S.[S-]C=C=[SH+], barrier 62.6 ± 0.5 kcal/mol   energy change 61.7 ± 0.5 kcal/mol
* O=CSC1[CH-][S+]1S, barrier 74.1 ± 2.1 kcal/mol   energy change 48.1 ± 0.5 kcal/mol  ([1,2] shift of a group)


CC(F)=C=S.CS/C=C\F
* CC#CSC(SC)C(F)F, barrier 56.1 ± 0.7 kcal/mol   energy change -26.4 ± 0.7 kcal/mol


CCC(=O)CC(CC)CC
* CC/C(O)=C/C(CC)CC, barrier 73.1 ± 0.4 kcal/mol   energy change 10.8 ± 0.4 kcal/mol  ([1,3] hydrogen shift)
* CC=C=O.CCC(C)CC, barrier 86.6 ± 0.4 kcal/mol   energy change 29.1 ± 0.4 kcal/mol
* CC.CCC(C=C=O)CC, barrier 88.4 ± 0.4 kcal/mol   energy change 27.9 ± 0.4 kcal/mol  (loss of ethane)
* CC[C@@H]1CCO[C@@H](CC)C1, barrier 93.9 ± 2.0 kcal/mol   energy change 3.8 ± 0.4 kcal/mol
* CCCC(=O)C(CC)CC, barrier 95.1 ± 2.0 kcal/mol   energy change -1.1 ± 0.4 kcal/mol